Computed activation energies (gas phase, no zero-point energy; relative to separate molecules; closed-shell steps only; from a machine-learned potential)

From CNC(C)(N)/C=N/CO

| product | barrier (kcal/mol) | kind |
|---|---|---|
| C/N=C(C)\C=N\CO.N | 57.9 ± 0.6 | loss of ammonia |
| [CH2-]C([NH3+])(/C=N/CO)NC | 69.7 ± 0.6 | [1,3] hydrogen shift |
| CN/C(C)=C/N=C\O.N | 77.5 ± 0.7 | loss of ammonia |

From C=C/C=C(/C)N=C(C)C

| product | barrier (kcal/mol) | kind |
|---|---|---|
| CC1=NC(C)(C)CC=C1 | 28.0 ± 0.6 | ring closure (ring of 6) |
| C=C=C/C(C)=N\C(C)C | 43.1 ± 0.6 | [1,5] hydrogen shift |
| C=CC1C(C)=NC1(C)C | 43.2 ± 0.6 | ring closure (ring of 4) |
| CC1=NC(C)(C)[C@@H]2C[C@H]12 | 44.1 ± 2.1 |  |
| C=C(C)N1CCC=C1C | 65.2 ± 2.1 |  |
| C=C/C=C(/C)NC(=C)C | 70.2 ± 0.6 | [1,3] hydrogen shift |

From CCn1[nH]nnc1=O.NC(=O)C(N)=S

| product | barrier (kcal/mol) | kind |
|---|---|---|
| CCn1c(=O)nnn1C(N)(O)C(N)=S | 25.4 ± 1.0 | addition |

From CC1=C(C(C)(C)C)NOC1

| product | barrier (kcal/mol) | kind |
|---|---|---|
| CC(C=O)C(=N)C(C)(C)C | 45.3 ± 2.1 |  |
| CC1=C(C(C)(C)C)[NH2+]O[CH-]1 | 69.2 ± 0.7 | hydrogen shift |